Calculated reaction path (gas phase, electronic energies; ±0.4 kcal/mol)

C[C@@H]1CO[C@@H]2C[C@H]1[C@@H](C)C2 → C[C@H](CO)[C@H]1C=CC[C@@H]1C

26
reactant, positions in Å
C 1.8 -0.5 2.0
C 0.5 0.1 1.4
C -0.6 -0.9 1.5
O -0.6 -1.9 0.5
C -0.5 -1.4 -0.8
C -1.4 -0.2 -1.1
C -0.7 1.0 -0.6
C -0.5 2.1 -1.7
C 0.6 0.5 -0.1
C 0.9 -0.7 -0.9
H 2.1 -1.4 1.5
H 1.7 -0.7 3.0
H 2.6 0.2 1.9
H 0.2 0.9 2.0
H -0.6 -1.5 2.5
H -1.6 -0.4 1.5
H -0.6 -2.2 -1.5
H -2.4 -0.4 -0.6
H -1.6 -0.2 -2.2
H -1.3 1.5 0.2
H -1.5 2.4 -2.1
H -0.0 2.9 -1.4
H 0.0 1.6 -2.6
H 1.4 1.3 -0.1
H 1.7 -1.3 -0.6
H 1.1 -0.4 -2.0

26
transition state, 77.6 kcal/mol above the reactant
C 1.9 -0.3 1.9
C 0.5 0.1 1.4
C -0.5 -1.1 1.5
O -0.4 -2.1 0.6
C -0.5 -1.2 -1.2
C -1.5 -0.2 -1.0
C -0.7 1.1 -0.6
C -0.6 2.0 -1.8
C 0.6 0.5 -0.1
C 0.8 -0.7 -1.0
H 2.3 -1.2 1.4
H 1.8 -0.6 3.0
H 2.6 0.5 1.8
H 0.1 0.9 1.9
H -0.4 -1.5 2.5
H -1.5 -0.7 1.5
H -0.7 -2.1 -1.8
H -2.3 -0.5 -0.3
H -2.0 -0.0 -2.0
H -1.3 1.6 0.2
H -1.5 2.4 -2.2
H 0.0 2.9 -1.5
H -0.0 1.5 -2.6
H 1.4 1.3 -0.2
H 0.7 -1.7 -0.1
H 1.7 -0.9 -1.7

26
product, 9.6 kcal/mol relative to the reactant
C 2.1 -0.3 1.7
C 0.6 0.1 1.3
C -0.4 -0.9 1.8
O -0.1 -2.3 1.4
C -0.4 -1.1 -1.8
C -1.5 -0.2 -1.4
C -0.9 1.0 -0.6
C -0.7 2.2 -1.5
C 0.5 0.4 -0.2
C 0.7 -0.7 -1.1
H 2.3 -1.2 1.2
H 2.1 -0.5 2.8
H 2.8 0.5 1.4
H 0.4 1.0 1.9
H -0.4 -1.0 2.9
H -1.4 -0.6 1.5
H -0.5 -1.9 -2.5
H -2.3 -0.7 -0.8
H -2.1 0.2 -2.3
H -1.4 1.3 0.3
H -1.7 2.6 -1.8
H -0.2 3.0 -1.0
H -0.1 1.9 -2.4
H 1.3 1.2 -0.4
H -0.1 -2.3 0.4
H 1.7 -1.3 -1.2

Changing bonds at start, saddle and product (Å; atoms numbered as listed): O4-C5 1.43, 2.03, 3.36; C10-H25 1.09, 1.33, 2.31; O4-H25 2.63, 1.32, 0.96